Hydrogen shift, calculated (gas phase, no zero-point energy; closed-shell steps only; machine-learned potential)

(reaction energy, barrier; kJ/mol)
CC1CN(C)CC([SiH3])=N1 → CC1=N[C-]([SiH3])C[NH+](C)C1: 186 ± 3, 275 ± 3
CCO[C@@]1(C)CNNC[C@@H]1Cl → CCOC1(C)CN[NH2+]C[C-]1Cl: 282 ± 3, 302 ± 3
O=C1CN=C=C1Br → [O-]C1=C[N+]#CC1Br: 27 ± 9, 262 ± 9
C1NN2CC1CP2 → C1[NH2+]N2CC1C[P-]2: 154 ± 2, 174 ± 2
SCC1=CCCO1 → SCC1=C[CH-]C[OH+]1: 285 ± 2, 351 ± 2
NN1CCCC1=O → N[NH+]1CCC=C1[O-]: 160 ± 2, 340 ± 2
C1CC[SiH2]NC1 → [CH-]1CCC[NH2+][SiH2]1: 238 ± 2, 296 ± 2
CC1=C(C(=O)Br)OPO1 → CC1=[O+][P-]OC1C(=O)Br: 142 ± 9, 213 ± 3